Calculated reactions, lowest barriers found (gas phase, no zero-point energy; products apart, ions in contact)

reactant: CCCC(Cl)NOCC
product: CCC/C=N\OCC.Cl
barrier: 114 ± 3 kJ/mol
reaction energy: +31 ± 3 kJ/mol

reactant: CCCC(Cl)NOCC
product: C=C.CCCC(Cl)NO
barrier: 292 ± 3 kJ/mol
reaction energy: +79 ± 3 kJ/mol

reactant: CCCC(Cl)NOCC
product: CCCC(=N)Cl.CCO
barrier: 305 ± 3 kJ/mol
reaction energy: -101 ± 3 kJ/mol

reactant: CCCC(Cl)NOCC
product: CCONC(CC)CCl
barrier: 309 ± 3 kJ/mol
reaction energy: +5 ± 3 kJ/mol


reactant: CC(C)(C=[OH+])CO
product: CC1(C)C=[O+]C1.O
barrier: 212 ± 1 kJ/mol
reaction energy: +80 ± 1 kJ/mol

reactant: CC(C)(C=[OH+])CO
product: C[C@]1(CO)C[C@H]1[OH2+]
barrier: 269 ± 1 kJ/mol
reaction energy: +75 ± 1 kJ/mol

reactant: CC(C)(C=[OH+])CO
product: CC(C)/C=[O+]\CO
barrier: 274 ± 1 kJ/mol
reaction energy: +44 ± 1 kJ/mol

reactant: CC(C)(C=[OH+])CO
product: C.C/C(C=[OH+])=C/O
barrier: 356 ± 2 kJ/mol
reaction energy: +37 ± 1 kJ/mol


reactant: O=C1ON2CC2N=C1N=S
product: O=C=C(N=S)/N=C\CN=O
barrier: 93 ± 9 kJ/mol
reaction energy: +46 ± 9 kJ/mol

reactant: O=C1ON2CC2N=C1N=S
product: C=[N+]1C=N/C(=N/[S-])C(=O)O1
barrier: 95 ± 9 kJ/mol
reaction energy: -2 ± 9 kJ/mol

reactant: O=C1ON2CC2N=C1N=S
product: O=C1ON2C=NC1=NSC2
barrier: 178 ± 9 kJ/mol
reaction energy: -45 ± 9 kJ/mol

reactant: O=C1ON2CC2N=C1N=S
product: O=C(O)/C(N=S)=N\C1C=N1
barrier: 197 ± 9 kJ/mol
reaction energy: -93 ± 9 kJ/mol


reactant: C=C=C1CCC/C(=N\CN)O1
product: NCN1CC#CCCCC1=O
barrier: 206 ± 3 kJ/mol
reaction energy: -37 ± 3 kJ/mol